[1,2] hydrogen shift, calculated (electronic energies, gas phase; closed-shell steps only; machine-learned potential)

barrier, reaction energy in kcal/mol
C=Cn1c[c-][nH+]c1C | C=Cn1ccnc1C | 42.2 ± 0.6 | -46.4 ± 0.6
CNC(Cl)(CO)N=C=NS | CNC(Cl)(CO)N=C=[NH+][S-] | 55.1 ± 0.7 | 27.4 ± 0.7
ONCC1=CSCS1 | ONCC1[C]SCS1 | 58.0 ± 0.6 | 38.4 ± 0.6
CC[C@H]1C=NN[C@@H]1F | CC[C@H]1[C]NN[C@@H]1F | 75.8 ± 0.6 | 39.1 ± 0.6
S=NC1N=CCCO1 | [S-]/[NH+]=C1\N=CCCO1 | 47.1 ± 2.1 | -15.0 ± 2.1
C=Cn1c[c-][nH+]c1C | C=CN1C=C=NC1C | 66.1 ± 0.6 | 34.2 ± 2.1